Calculated start, saddle point and product (electronic energies, gas phase; ±0.5 kcal/mol)

ClC1=C=COC=C1 → C#C/C(Cl)=C\C=O (ring opening)

Start (Å)
Cl 2.17 0.73 1.90
C 0.97 0.13 0.80
C 0.95 -1.22 0.46
C -0.07 -1.49 -0.41
O -0.98 -0.60 -0.91
C -0.90 0.67 -0.54
C 0.06 1.09 0.32
H -0.30 -2.46 -0.82
H -1.65 1.29 -0.99
H 0.10 2.13 0.61

Saddle point (Å), 9.8 kcal/mol above the start
Cl 2.18 0.75 1.91
C 0.97 0.17 0.81
C 0.95 -1.19 0.47
C 0.08 -1.66 -0.34
O -1.11 -0.51 -1.00
C -0.94 0.66 -0.58
C 0.07 1.08 0.32
H -0.29 -2.54 -0.83
H -1.64 1.41 -0.95
H 0.10 2.12 0.60

Product (Å), -12.8 kcal/mol from the start
Cl 2.05 0.53 1.75
C 0.75 0.19 0.65
C 0.66 -1.16 0.25
C 0.64 -2.33 -0.05
O -1.52 -0.00 -1.19
C -1.18 1.04 -0.68
C -0.05 1.20 0.25
H 0.60 -3.35 -0.33
H -1.73 1.97 -0.89
H 0.14 2.19 0.64

Changing bonds at start, saddle and product (Å; atoms numbered as listed): C4–O5 1.37, 1.78, 3.38


CO/C=C(\CCO)C(C)=O → CO/C=C1\CCOC1(C)O

Start (Å)
C -0.43 1.15 3.01
O -0.08 1.19 1.64
C -0.46 0.12 0.92
C -0.25 0.04 -0.40
C 0.41 1.15 -1.16
C 1.92 0.98 -1.30
O 2.29 -0.24 -1.90
C -0.64 -1.17 -1.13
C -1.41 -2.27 -0.43
O -0.36 -1.29 -2.31
H -0.03 2.05 3.46
H -1.52 1.14 3.13
H -0.01 0.27 3.49
H -0.94 -0.67 1.49
H -0.03 1.20 -2.16
H 0.21 2.10 -0.66
H 2.38 1.01 -0.31
H 2.32 1.83 -1.88
H 1.54 -0.56 -2.41
H -1.62 -3.05 -1.16
H -2.34 -1.89 -0.01
H -0.81 -2.69 0.38

Saddle point (Å), 43.6 kcal/mol above the start
C -1.51 1.40 2.84
O -0.76 1.49 1.63
C -0.75 0.34 0.91
C -0.12 0.25 -0.26
C 0.72 1.30 -0.91
C 1.96 0.51 -1.32
O 1.52 -0.80 -1.71
C -0.11 -0.99 -1.08
C -0.18 -2.33 -0.40
O -0.59 -0.91 -2.31
H -1.43 2.37 3.32
H -2.55 1.18 2.63
H -1.09 0.64 3.50
H -1.30 -0.50 1.34
H 0.22 1.70 -1.78
H 0.96 2.12 -0.23
H 2.64 0.39 -0.47
H 2.51 0.96 -2.15
H 0.65 -0.76 -2.52
H 0.10 -3.10 -1.11
H -1.21 -2.50 -0.10
H 0.46 -2.37 0.48

Product (Å), 2.1 kcal/mol from the start
C -2.22 1.52 2.28
O -1.22 1.60 1.28
C -0.99 0.43 0.64
C 0.11 0.26 -0.09
C 1.23 1.24 -0.27
C 2.09 0.55 -1.33
O 1.82 -0.85 -1.15
C 0.44 -0.98 -0.89
C 0.22 -2.30 -0.20
O -0.30 -0.91 -2.10
H -2.41 2.53 2.62
H -3.14 1.10 1.88
H -1.88 0.91 3.12
H -1.76 -0.33 0.72
H 0.88 2.22 -0.59
H 1.79 1.37 0.66
H 3.16 0.69 -1.20
H 1.80 0.86 -2.33
H 0.02 -1.62 -2.66
H 0.56 -3.11 -0.85
H -0.84 -2.45 0.01
H 0.78 -2.34 0.73

Bond lengths, start to saddle to product (Å; atoms in order): O7–H19 0.96, 1.19, 2.47; O7–C8 3.17, 1.76, 1.41; O10–H19 2.03, 1.27, 0.96


C=CC(=S)SNC → C=CC(=S)S.C=N

Start (Å)
C 0.48 2.41 -0.34
C 0.22 1.23 0.22
C -1.13 0.81 0.63
S -2.43 1.80 0.76
S -1.40 -0.86 1.06
N -0.04 -1.75 0.69
C 0.28 -1.99 -0.71
H 1.49 2.68 -0.62
H -0.32 3.12 -0.53
H 1.02 0.52 0.40
H 0.76 -1.55 1.28
H 0.58 -1.09 -1.25
H 1.08 -2.72 -0.77
H -0.61 -2.40 -1.19

Saddle point (Å), 38.9 kcal/mol above the start
C 1.08 2.31 0.49
C 0.62 1.22 1.13
C -0.58 0.47 0.78
S -1.52 0.84 -0.61
S -0.85 -1.05 1.45
N -0.02 -1.96 -0.05
C -0.62 -1.88 -1.24
H 1.97 2.81 0.83
H 0.56 2.71 -0.37
H 1.15 0.85 2.00
H 0.93 -1.61 -0.07
H -1.18 -0.44 -1.26
H -0.00 -1.73 -2.12
H -1.59 -2.35 -1.34

Product (Å), 9.5 kcal/mol from the start
C 0.87 1.82 0.01
C 0.44 1.01 0.98
C -0.91 0.45 1.08
S -2.01 0.93 -0.20
S -1.33 -0.56 2.29
N 0.53 -2.34 -0.44
C 0.48 -1.70 -1.54
H 1.89 2.19 0.01
H 0.23 2.13 -0.81
H 1.10 0.71 1.79
H 0.84 -1.73 0.31
H -3.03 0.19 0.24
H 0.75 -0.65 -1.65
H 0.15 -2.23 -2.43

Changing bonds at start, saddle and product (Å; atoms numbered as listed): S5–N6 1.67, 1.94, 3.76; C7–H12 1.09, 1.55, 4.37; S4–H12 4.63, 1.47, 1.34